[R]CS with phosphaethene (addition): calculated barriers for 16 substituents R (gas phase, no zero-point energy; relative to separate molecules; lowest routes found; from a machine-learned potential, ±0.5 kcal/mol)

R = 4-pyridyl: C=P.SCc1ccncc1 → PCSCc1ccncc1

| R | barrier (kcal/mol) | reaction energy (kcal/mol) |
|---|---|---|
| H | 32 | -24 |
| 4-fluorophenyl | 33 | -25 |
| 2-hydroxyethyl | 34 | -23 |
| chloromethyl | 35 | -23 |
| bromo | 36 | -25 |
| fluoromethyl | 36 | -21 |
| 4-pyridyl | 37 | -25 |
| carboxy | 37 | -24 |
| isopropyl | 37 | -23 |
| acetoxy | 38 | -23 |
| hydroxy | 38 | -24 |
| fluoro | 39 | -23 |
| acetamido | 39 | -23 |
| carbamoyl | 45 | -23 |
| cyclobutyl | 46 | -23 |
| methyl | 46 | -23 |